Computed reactions, easiest found (gas phase, electronic energies; reactants and products apart; closed-shell steps only; machine-learned potential)

C/N=C/[Si](C)(C)C.CS

| product | reaction energy (kcal/mol) | barrier (kcal/mol) |
|---|---|---|
| CNC(SC)[Si](C)(C)C | -19 ± 1 | 22 ± 1 |
| C[NH+]([CH-][Si](C)(C)C)CS | 37 ± 1 | 53 ± 2 |
| C/N=C(\SC)[Si](C)(C)C.[H][H] | 8 ± 1 | 64 ± 1 |
| CNC(CS)[Si](C)(C)C | -17 ± 1 | 81 ± 1 |
| C.C/N=C/[Si](C)(C)CS | -2 ± 1 | 83 ± 1 |


C=NCc1ccccc1.CS

| product | reaction energy (kcal/mol) | barrier (kcal/mol) |
|---|---|---|
| CSCNCc1ccccc1 | -21 ± 1 | 31 ± 1 |
| C=NCC1=CC=CCC1SC | 9 ± 1 | 55 ± 1 |
| C=NCC1(CS)C=CCC=C1 | 10 ± 1 | 72 ± 1 |


C=NCC1CO1.CS

| product | reaction energy (kcal/mol) | barrier (kcal/mol) |
|---|---|---|
| CSN(C)CC1CO1 | -11 ± 1 | 54 ± 2 |
| C=NC.C[SH+]/C=C/[O-] | 21 ± 1 | 83 ± 1 |


C/N=C/Br.CS

| product | reaction energy (kcal/mol) | barrier (kcal/mol) |
|---|---|---|
| CNC(Br)SC | -22 ± 1 | 34 ± 1 |


C#C/C=N\C.CS

| product | reaction energy (kcal/mol) | barrier (kcal/mol) |
|---|---|---|
| C#CCN(C)SC | -7 ± 1 | 58 ± 2 |


C=NCOC(C)=O.CS

| product | reaction energy (kcal/mol) | barrier (kcal/mol) |
|---|---|---|
| CSCNCOC(C)=O | -19 ± 1 | 32 ± 1 |
| C=NCO.CSC(C)=O | 5 ± 1 | 47 ± 1 |
| CSN(C)COC(C)=O | -10 ± 1 | 75 ± 1 |


CC#C/C=N/C.CS

| product | reaction energy (kcal/mol) | barrier (kcal/mol) |
|---|---|---|
| CNC=C=C(C)SC | -19 ± 1 | 23 ± 1 |
| CC=C=CN(C)SC | -7 ± 1 | 48 ± 2 |
| C/N=C/C=C(/C)SC | -38 ± 1 | 57 ± 1 |


C=NCNC(C)=O.CO

| product | reaction energy (kcal/mol) | barrier (kcal/mol) |
|---|---|---|
| C=NCN.COC(C)=O | -1 ± 1 | 43 ± 1 |


C=NCc1ccc(F)cc1.CO

| product | reaction energy (kcal/mol) | barrier (kcal/mol) |
|---|---|---|
| CO.[CH]NCc1ccc(F)cc1 | 34 ± 1 | 75 ± 1 |


C/N=C\O.CO

| product | reaction energy (kcal/mol) | barrier (kcal/mol) |
|---|---|---|
| CNC(O)OC | -15 ± 1 | 41 ± 1 |
| C/N=C\OC.O | -3 ± 1 | 53 ± 1 |


C=C/C=N/C.CO

| product | reaction energy (kcal/mol) | barrier (kcal/mol) |
|---|---|---|
| CN/C=C\COC | -10 ± 1 | 25 ± 1 |
| CN/C=C\CCO | -20 ± 1 | 51 ± 1 |
| C/N=C/C(C)OC | -16 ± 1 | 55 ± 1 |


C/N=C\CCl.CO

| product | reaction energy (kcal/mol) | barrier (kcal/mol) |
|---|---|---|
| CNC(CCl)OC | -20 ± 1 | 38 ± 1 |
| C/N=C\OC.CCl | -5 ± 1 | 76 ± 1 |